Easiest reactions found, calculated (electronic energies, gas phase; reactants and products apart; from a machine-learned potential, ±3 kJ/mol)

**CCSCCO.SC1=C(Cl)SC1**

| product | reaction energy (kJ/mol) | barrier (kJ/mol) |
|---|---|---|
| CCSCCO[C@]1(S)CS[C@H]1Cl | -68 | 227 |
| CCSCCO/C(Cl)=C(/S)CS | -69 | 274 |
| CCS[C@H](CO)[C@]1(Cl)SC[C@H]1S | -112 | 346 |

**C#C[C@H]1CS[C@H]1N**

| product | reaction energy (kJ/mol) | barrier (kJ/mol) |
|---|---|---|
| C#CC(C=N)CS | 11 | 152 |
| C=C=CCSC=N | -7 | 178 |

**CC[C@H](O)O[C@H](C)[SiH2]C**

| product | reaction energy (kJ/mol) | barrier (kJ/mol) |
|---|---|---|
| CCC=O.C[SiH2]C(C)O | 59 | 187 |
| C/C=C/OC(C)[SiH2]C.O | 79 | 282 |
| CC.C[SiH2]C(C)OC=O | 1 | 349 |
| C[SiH2][C@@H](C)O[C@H](C)CO | 35 | 452 |